Lowest calculated barriers found (electronic energies, gas phase; reactants and products apart; closed-shell steps only; machine-learned potential)

reaction, barrier, reaction energy (kcal/mol)
CC#CO/C(=C\O)SC >> C/C=C1/OC=C(SC)O1  35.9 ± 0.6  -35.5 ± 0.6
CN(C#CCC1CC1)CN >> C=N.CN=C=CCC1CC1  40.5 ± 0.7  8.6 ± 0.7
CN(C#CCC1CC1)CN >> C=N.CNC#CCC1CC1  63.0 ± 0.7  21.4 ± 0.7
C=NCC(=C)/C=C(/O)Br >> Br.C=NCC(=C)C=C=O  41.9 ± 0.7  7.5 ± 0.7
C=NCC(=C)/C=C(/O)Br >> C#N.C=C(C)/C=C(/O)Br  44.1 ± 0.6  -1.1 ± 0.6
C=NCC(=C)/C=C(/O)Br >> C=C=CC(O)(Br)CN=C  55.2 ± 0.6  6.0 ± 0.7
C=NCC(=C)/C=C(/O)Br >> C=NCC(=C)CC(=O)Br  59.7 ± 0.6  -20.1 ± 0.6
C=NCC(=C)/C=C(/O)Br >> C=C=C=C(O)Br.C=NC  73.8 ± 0.6  45.8 ± 0.6
CC1=CN(C=O)S1.N=C1CCC1=N >> CC1=CN(C(=O)NC2=C(N)CC2)S1  51.3 ± 0.9  -31.2 ± 0.9
ON1[SiH2]C1S >> ON([SiH3])C=S  29.4 ± 2.0  -36.8 ± 0.4
ON1[SiH2]C1S >> O[SiH2]/N=C/S  34.6 ± 0.4  -101.3 ± 0.4
ON1[SiH2]C1S >> O.SC1=N[SiH2]1  54.3 ± 0.4  -34.1 ± 0.4
CNN(S)C(=N)C(C)(O)OC >> CNN(S)C(=N)C(C)=O.CO  40.5 ± 0.8  9.1 ± 0.8
CNN(S)C(=N)C(C)(O)OC >> CNN(S)C=N.COC(C)=O  70.6 ± 0.8  -5.1 ± 0.8
O=C1CC1(Cl)OCO >> C=C(OCO)C(=O)Cl  27.7 ± 0.6  -33.9 ± 0.6
O=C1CC1(Cl)OCO >> C=C=O.C=O.O=CCl  48.4 ± 0.7  -0.6 ± 0.6
COC#CC#N.COCl >> COC(=C=C=N)COCl  86.1 ± 0.6  -13.4 ± 0.6
COCC1(C)C(=O)CCC1=O >> CO/C=C(\C)C(=O)CCC=O  72.0 ± 0.4  16.3 ± 0.4
COCC1(C)C(=O)CCC1=O >> COCC1(C)C(=O)CC=C1O  75.8 ± 0.5  9.9 ± 0.4
C=NC1C=C1/N=C/CC >> C=N/C=C\[C]/N=C\CC  26.7 ± 0.6  -4.2 ± 0.6
C=NC1C=C1/N=C/CC >> C#N.CC/C=N/C1C=C1  51.4 ± 0.6  5.2 ± 0.6
C=NC1C=C1/N=C/CC >> C=NC1=CC/1=N/CCC  63.1 ± 0.6  3.2 ± 0.6
C[C@H]1[C@H]2C[C@]1(C)O[C@@H]2N >> C[C@H]1[C@H](C=N)C[C@]1(C)O  47.3 ± 0.6  -1.1 ± 0.6
C[C@H]1[C@H]2C[C@]1(C)O[C@@H]2N >> C[C@H]1CC[C@]1(C)OC=N  82.2 ± 2.1  -2.3 ± 0.6
C=C(ON)OP.O=C(Br)CCBr >> Br.C=C(OP)ONC(=O)CCBr  14.6 ± 0.8  -6.3 ± 0.8
C=C(ON)OP.O=C(Br)CCBr >> C=C(ON)OPBr.O=CCCBr  31.7 ± 0.8  -11.4 ± 0.8
C=C(ON)OP.O=C(Br)CCBr >> C=C(OP)ONC(O)(Br)CCBr  39.5 ± 0.8  -10.1 ± 0.8